Calculated reactions (electronic energies, gas phase; reactants and products apart; closed-shell steps only; machine-learned potential)

reactant: CO[C:1](OCOC(F)(F)F)=[O:2].[FH:3]
product: CO[C:1](OCOC(F)(F)F)([OH:2])[F:3]
bonds: broken F3–H4; formed C1–F3, O2–H4
barrier: 144 ± 4 kJ/mol
reaction energy: 23 ± 4 kJ/mol

reactant: C[O:2][C:1](=O)OCOC(F)(F)F.[FH:3]
product: C[OH:2].O=[C:1](OCOC(F)(F)F)[F:3]
bonds: broken C1–O2, F3–H4; formed C1–F3, O2–H4
barrier: 197 ± 4 kJ/mol
reaction energy: 52 ± 4 kJ/mol

reactant: CO[C:2](=O)[O:1]COC(F)(F)F.[FH:3]
product: CO[C:2](=O)[F:3].FC(F)(F)OC[OH:1]
bonds: broken O1–C2, F3–H4; formed O1–H4, C2–F3
barrier: 204 ± 4 kJ/mol
reaction energy: 23 ± 4 kJ/mol

reactant: COC(=O)[O:2][CH2:1]OC(F)(F)F.[FH:3]
product: COC(=O)[OH:2].FC(F)(F)O[CH2:1][F:3]
bonds: broken C1–O2, F3–H4; formed C1–F3, O2–H4
barrier: 232 ± 4 kJ/mol
reaction energy: 3 ± 4 kJ/mol

reactant: O=C(OCOC(F)(F)F)[O:1][CH3:2].[FH:3]
product: O=C(OCOC(F)(F)F)[OH:1].[CH3:2][F:3]
bonds: broken O1–C2, F3–H4; formed O1–H4, C2–F3
barrier: 290 ± 4 kJ/mol
reaction energy: 15 ± 4 kJ/mol

reactant: COC(=O)OC[CH:1]1C[O:2]1.[FH:3]
product: COC(=O)OC[CH:1](C[OH:2])[F:3]
bonds: broken C1–O2, F3–H4; formed C1–F3, O2–H4
barrier: 180 ± 3 kJ/mol
reaction energy: -108 ± 3 kJ/mol

reactant: C[O:2][C:1](=O)OCC1CO1.[FH:3]
product: C[OH:2].O=[C:1](OCC1CO1)[F:3]
bonds: broken C1–O2, F3–H4; formed C1–F3, O2–H4
barrier: 186 ± 3 kJ/mol
reaction energy: 47 ± 3 kJ/mol

reactant: CO[C:2](=O)[O:1]CC1CO1.[FH:3]
product: C1OC1C[OH:1].CO[C:2](=O)[F:3]
bonds: broken O1–C2, F3–H4; formed O1–H4, C2–F3
barrier: 189 ± 3 kJ/mol
reaction energy: 32 ± 3 kJ/mol

reactant: COC(=O)OCC1[CH2:1][O:2]1.[FH:3]
product: COC(=O)OCC([CH2:1][F:3])[OH:2]
bonds: broken C1–O2, F3–H4; formed C1–F3, O2–H4
barrier: 189 ± 3 kJ/mol
reaction energy: -106 ± 3 kJ/mol

reactant: CO[C:1](OC[CH:3]1C[O:4]1)=[O:2].[FH:5]
product: CO[C@@:1]1([F:5])OC[C@H:3](C[OH:4])[O:2]1
bonds: broken C3–O4, F5–H6; formed C1–F5, O2–C3, O4–H6
barrier: 192 ± 3 kJ/mol
reaction energy: -66 ± 3 kJ/mol

reactant: CO[C:1](OCc1cccs1)=[O:2].[FH:3]
product: CO[C:1](OCc1cccs1)([OH:2])[F:3]
bonds: broken F3–H4; formed C1–F3, O2–H4
barrier: 134 ± 4 kJ/mol
reaction energy: 35 ± 4 kJ/mol

reactant: COC(=O)OC[c:1]1scc[cH:2]1.[FH:3]
product: COC(=O)OC[C:1]1([F:3])SC=C[CH2:2]1
bonds: broken F3–H4; formed C1–F3, C2–H4
barrier: 226 ± 4 kJ/mol
reaction energy: 28 ± 4 kJ/mol

reactant: COC(=O)OC[c:1]1scc[cH:2]1.[FH:3]
product: COC(=O)OC[C@@H:1]1SC=C[C@H:2]1[F:3]
bonds: broken F3–H4; formed C1–H4, C2–F3
barrier: 228 ± 4 kJ/mol
reaction energy: 26 ± 4 kJ/mol

reactant: COC(=O)OCc1c[cH:1][cH:2]s1.[FH:3]
product: COC(=O)OCC1=C[CH2:1][CH:2]([F:3])S1
bonds: broken F3–H4; formed C1–H4, C2–F3
barrier: 233 ± 4 kJ/mol
reaction energy: 28 ± 4 kJ/mol

reactant: O=C(OCc1cccs1)[O:1][CH3:2].[FH:3]
product: O=C(OCc1cccs1)[OH:1].[CH3:2][F:3]
bonds: broken O1–C2, F3–H4; formed O1–H4, C2–F3
barrier: 292 ± 4 kJ/mol
reaction energy: 13 ± 4 kJ/mol

reactant: CO[C:2](=O)[O:1]Cc1ccc(C#N)cc1.[FH:3]
product: CO[C:2](=O)[F:3].N#Cc1ccc(C[OH:1])cc1
bonds: broken O1–C2, F3–H4; formed O1–H4, C2–F3
barrier: 190 ± 4 kJ/mol
reaction energy: 43 ± 4 kJ/mol

reactant: COC(=O)OCc1ccc([C:1]#[N:2])cc1.[FH:3]
product: COC(=O)OCc1ccc([C:1](=[NH:2])[F:3])cc1
bonds: broken F3–H4; formed C1–F3, N2–H4
barrier: 200 ± 4 kJ/mol
reaction energy: -16 ± 4 kJ/mol

reactant: COC(=O)OC[c:1]1ccc(C#N)c[cH:2]1.[FH:3]
product: COC(=O)OC[C@@H:1]1C=CC(C#N)=C[C@H:2]1[F:3]
bonds: broken F3–H4; formed C1–H4, C2–F3
barrier: 278 ± 4 kJ/mol
reaction energy: 95 ± 4 kJ/mol

reactant: COC(=O)OCc1ccc(C#N)[cH:2][cH:1]1.[FH:3]
product: COC(=O)OCC1=CC=C(C#N)[CH2:2][CH:1]1[F:3]
bonds: broken F3–H4; formed C1–F3, C2–H4
barrier: 279 ± 4 kJ/mol
reaction energy: 88 ± 4 kJ/mol

reactant: CO[C:1](OCCCl)=[O:2].[FH:3]
product: CO[C:1](OCCCl)([OH:2])[F:3]
bonds: broken F3–H4; formed C1–F3, O2–H4
barrier: 130 ± 3 kJ/mol
reaction energy: 24 ± 3 kJ/mol

reactant: CO[C:2](=O)[O:1]CCCl.[FH:3]
product: CO[C:2](=O)[F:3].ClCC[OH:1]
bonds: broken O1–C2, F3–H4; formed O1–H4, C2–F3
barrier: 185 ± 3 kJ/mol
reaction energy: 34 ± 3 kJ/mol

reactant: C[O:2][C:1](=O)OCCCl.[FH:3]
product: C[OH:2].O=[C:1](OCCCl)[F:3]
bonds: broken C1–O2, F3–H4; formed C1–F3, O2–H4
barrier: 186 ± 3 kJ/mol
reaction energy: 48 ± 3 kJ/mol

reactant: O=C(OCCCl)[O:1][CH3:2].[FH:3]
product: O=C(OCCCl)[OH:1].[CH3:2][F:3]
bonds: broken O1–C2, F3–H4; formed O1–H4, C2–F3
barrier: 287 ± 3 kJ/mol
reaction energy: 14 ± 3 kJ/mol

reactant: CO[C:1](OCS(C)=O)=[O:2].[FH:3]
product: CO[C:1](OCS(C)=O)([OH:2])[F:3]
bonds: broken F3–H4; formed C1–F3, O2–H4
barrier: 140 ± 3 kJ/mol
reaction energy: 5 ± 3 kJ/mol

reactant: CS(=O)CO[C:1](=O)[O:2]C.[FH:3]
product: CS(=O)CO[C:1](=O)[F:3].C[OH:2]
bonds: broken C1–O2, F3–H4; formed C1–F3, O2–H4
barrier: 194 ± 3 kJ/mol
reaction energy: 52 ± 3 kJ/mol

reactant: CO[C:2](=O)[O:1]CS(C)=O.[FH:3]
product: CO[C:2](=O)[F:3].CS(=O)C[OH:1]
bonds: broken O1–C2, F3–H4; formed O1–H4, C2–F3
barrier: 195 ± 3 kJ/mol
reaction energy: 16 ± 3 kJ/mol

reactant: COC(=O)O[CH2:1][S:2](C)=[O:3].[FH:4]
product: COC(=O)O[CH2:1][F:4].C[S:2][OH:3]
bonds: broken C1–S2, F4–H5; formed C1–F4, O3–H5
barrier: 228 ± 3 kJ/mol
reaction energy: 1 ± 3 kJ/mol

reactant: CO[C:1](OCC1CCC1)=[O:2].[FH:3]
product: CO[C:1](OCC1CCC1)([OH:2])[F:3]
bonds: broken F3–H4; formed C1–F3, O2–H4
barrier: 127 ± 3 kJ/mol
reaction energy: 24 ± 3 kJ/mol

reactant: C[O:2][C:1](=O)OCC1CCC1.[FH:3]
product: C[OH:2].O=[C:1](OCC1CCC1)[F:3]
bonds: broken C1–O2, F3–H4; formed C1–F3, O2–H4
barrier: 187 ± 3 kJ/mol
reaction energy: 44 ± 3 kJ/mol

reactant: COC(=O)OCC1C[CH2:2][CH2:1]1.[FH:3]
product: COC(=O)OCC(C[CH3:2])[CH2:1][F:3]
bonds: broken C1–C2, F3–H4; formed C1–F3, C2–H4
barrier: 337 ± 3 kJ/mol
reaction energy: -71 ± 3 kJ/mol

reactant: COCCO[C:1](OC)=[O:2].[FH:3]
product: COCCO[C:1](OC)([OH:2])[F:3]
bonds: broken F3–H4; formed C1–F3, O2–H4
barrier: 139 ± 3 kJ/mol
reaction energy: 21 ± 3 kJ/mol

reactant: COCC[O:1][C:2](=O)OC.[FH:3]
product: COCC[OH:1].CO[C:2](=O)[F:3]
bonds: broken O1–C2, F3–H4; formed O1–H4, C2–F3
barrier: 182 ± 3 kJ/mol
reaction energy: 33 ± 3 kJ/mol

reactant: COCCO[C:1](=O)[O:2]C.[FH:3]
product: COCCO[C:1](=O)[F:3].C[OH:2]
bonds: broken C1–O2, F3–H4; formed C1–F3, O2–H4
barrier: 193 ± 3 kJ/mol
reaction energy: 47 ± 3 kJ/mol

reactant: CO[C:1](OCCF)=[O:2].[FH:3]
product: CO[C:1](OCCF)([OH:2])[F:3]
bonds: broken F3–H4; formed C1–F3, O2–H4
barrier: 132 ± 3 kJ/mol
reaction energy: 27 ± 3 kJ/mol

reactant: CO[C:2](=O)[O:1]CCF.[FH:3]
product: CO[C:2](=O)[F:3].FCC[OH:1]
bonds: broken O1–C2, F3–H4; formed O1–H4, C2–F3
barrier: 186 ± 3 kJ/mol
reaction energy: 34 ± 3 kJ/mol

reactant: C[O:2][C:1](=O)OCCF.[FH:3]
product: C[OH:2].O=[C:1](OCCF)[F:3]
bonds: broken C1–O2, F3–H4; formed C1–F3, O2–H4
barrier: 187 ± 3 kJ/mol
reaction energy: 47 ± 3 kJ/mol

reactant: O=C(OCCF)[O:1][CH3:2].[FH:3]
product: O=C(OCCF)[OH:1].[CH3:2][F:3]
bonds: broken O1–C2, F3–H4; formed O1–H4, C2–F3
barrier: 288 ± 3 kJ/mol
reaction energy: 14 ± 3 kJ/mol

reactant: CO[C:1](OC)=[O:2].[FH:3]
product: CO[C:1](OC)([OH:2])[F:3]
bonds: broken F3–H4; formed C1–F3, O2–H4
barrier: 129 ± 2 kJ/mol
reaction energy: 24 ± 2 kJ/mol

reactant: CO[C:2](=O)[O:1]C.[FH:3]
product: CO[C:2](=O)[F:3].C[OH:1]
bonds: broken O1–C2, F3–H4; formed O1–H4, C2–F3
barrier: 186 ± 2 kJ/mol
reaction energy: 45 ± 2 kJ/mol

reactant: COC(=O)O[CH3:1].[FH:2]
product: COC(=O)O[CH2:1][F:2].[H:3][H:4]
bonds: broken C1–H3, F2–H4; formed C1–F2, H3–H4
barrier: 438 ± 2 kJ/mol
reaction energy: 84 ± 2 kJ/mol

reactant: CO[C:2](=O)[O:1]CCC#N.O[OH:3]
product: CO[C:2](=O)[O:3]O.N#CCC[OH:1]
bonds: broken O1–C2, O3–H4; formed O1–H4, C2–O3
barrier: 189 ± 3 kJ/mol
reaction energy: 3 ± 3 kJ/mol

reactant: COC(=O)OCC[C:1]#[N:2].O[OH:3]
product: COC(=O)OCC[C:1](=[NH:2])[O:3]O
bonds: broken O3–H4; formed C1–O3, N2–H4
barrier: 195 ± 3 kJ/mol
reaction energy: -59 ± 3 kJ/mol

reactant: CO[C:1](OCC[C:3]#[N:4])=[O:2].O[OH:5]
product: CO[C:1]1([OH:2])OCC[C:3]([O:5]O)=[N:4]1
bonds: broken O5–H6; formed C1–N4, O2–H6, C3–O5
barrier: 248 ± 3 kJ/mol
reaction energy: -15 ± 3 kJ/mol

reactant: COC(=O)OC[C:1](O)=[O:2].O[OH:3]
product: COC(=O)OC[C:1](O)([OH:2])[O:3]O
bonds: broken O3–H4; formed C1–O3, O2–H4
barrier: 145 ± 2 kJ/mol
reaction energy: -17 ± 2 kJ/mol

reactant: COC(=O)OC[C:1](=O)[OH:2].O[OH:3]
product: COC(=O)OC[C:1](=O)[O:3]O.[OH2:2]
bonds: broken C1–O2, O3–H4; formed C1–O3, O2–H4
barrier: 190 ± 2 kJ/mol
reaction energy: -11 ± 2 kJ/mol

reactant: C[O:2][C:1](=O)OCC(=O)O.O[OH:3]
product: C[OH:2].O=C(O)CO[C:1](=O)[O:3]O
bonds: broken C1–O2, O3–H4; formed C1–O3, O2–H4
barrier: 209 ± 2 kJ/mol
reaction energy: 16 ± 2 kJ/mol